Isomers, calculated energies in kJ/mol (gas phase, no zero-point energy; best shapes found; ±3 kJ/mol)

isomer,energy
CC(=O)N(O)C(F)(F)F,0
C/C(=N\O)OC(F)(F)F,23
CC(N=O)OC(F)(F)F,94
C/C(=[NH+]\[O-])OC(F)(F)F,99